Computed activation energies (gas phase, no zero-point energy; closed-shell steps only; from a machine-learned potential)

**CC(C)(C)NC(=S)NS**
* CC(C)(C)N/C(S)=N\S, activation energy 32.9 ± 0.6 kcal/mol  ([1,3] hydrogen shift)
* CC(C)(C)NC1(S)NS1, activation energy 39.1 ± 0.6 kcal/mol
* CC(C)(C)[NH2+]/C([S-])=N/S, activation energy 42.2 ± 0.6 kcal/mol  ([1,3] hydrogen shift)
* CC(C)(C)/N=C(/S)NS, activation energy 42.6 ± 0.6 kcal/mol  ([1,3] hydrogen shift)
* CC(C)(C)/N=C(\[S-])[NH2+]S, activation energy 46.9 ± 0.6 kcal/mol  ([1,3] hydrogen shift)
* CC(C)(C)NC([S-])[NH+]=S, activation energy 77.7 ± 2.1 kcal/mol  ([1,3] hydrogen shift)
* C.CC(C)=NC(=S)NS, activation energy 94.5 ± 0.7 kcal/mol  (loss of methane)

**ONC(=S)NCc1ccccc1**
* O[NH2+]/C([S-])=N/Cc1ccccc1, activation energy 45.3 ± 0.8 kcal/mol  ([1,3] hydrogen shift)

**CS(=O)NC(N)=S**
* CS(=O)/N=C(\N)S, activation energy 33.2 ± 0.5 kcal/mol  ([1,3] hydrogen shift)
* C[S+](O)/N=C(/N)[S-], activation energy 35.2 ± 0.5 kcal/mol  ([1,3] hydrogen shift)
* CS(=O)SC(=N)N, activation energy 35.8 ± 0.5 kcal/mol  ([1,3] shift of a group)
* CS(=O)NC(=N)S, activation energy 43.4 ± 0.5 kcal/mol  ([1,3] hydrogen shift)
* C[S+](O)NC(=N)[S-], activation energy 43.7 ± 0.5 kcal/mol  ([1,5] hydrogen shift)
* C=S=O.N=C(N)S, activation energy 43.8 ± 0.5 kcal/mol
* CS(=O)[NH2+]C(=N)[S-], activation energy 54.2 ± 0.5 kcal/mol  ([1,3] hydrogen shift)
* [CH2-][S+](O)NC(N)=S, activation energy 55.2 ± 0.5 kcal/mol  ([1,3] hydrogen shift)
* CS(=N)OC(N)=S, activation energy 67.9 ± 0.5 kcal/mol  ([1,3] shift of a group)

**C=CNC(=S)NC=O**
* C=CN/C(S)=N\C=O, activation energy 38.0 ± 0.6 kcal/mol  ([1,3] hydrogen shift)
* C=CN=C=S.N=CO, activation energy 42.3 ± 0.6 kcal/mol
* C=CNC(=S)/N=C/O, activation energy 48.9 ± 0.6 kcal/mol  ([1,3] hydrogen shift)
* C/C=[NH+]\C(=S)/N=C/[O-], activation energy 51.2 ± 0.6 kcal/mol  ([1,5] hydrogen shift)
* C/C=[NH+]\C(=S)/N=C\[O-], activation energy 51.2 ± 0.6 kcal/mol  ([1,5] hydrogen shift)
* C=C/N=C(\[S-])[NH2+]C=O, activation energy 64.8 ± 0.6 kcal/mol  ([1,3] hydrogen shift)

**C[Si](C)(C)NC(=S)Nc1ccc(Cl)cc1**
* C[Si](C)(C)[NH2+]/C([S-])=N/c1ccc(Cl)cc1, activation energy 44.3 ± 1.1 kcal/mol  ([1,3] hydrogen shift)
* C[Si](C)(C)/N=C([S-])/[NH+]=C1/C=CC(Cl)=CC1, activation energy 50.6 ± 1.1 kcal/mol  ([1,5] hydrogen shift)

**C[Si](C)(C)NC(=S)NF**
* C[Si](C)(C)N/C(S)=N\F, activation energy 31.1 ± 0.6 kcal/mol  ([1,3] hydrogen shift)
* C[Si](C)(C)[NH2+]/C([S-])=N/F, activation energy 49.0 ± 0.6 kcal/mol  ([1,3] hydrogen shift)
* C[Si](C)(C)N=C=S.NF, activation energy 52.0 ± 0.6 kcal/mol
* C[Si](C)(C)[NH+](F)C(=N)[S-], activation energy 63.6 ± 0.6 kcal/mol  ([1,3] shift of a group)
* C[Si](C)(C)[NH2+]/C([S-])=N\F, activation energy 77.8 ± 0.6 kcal/mol  ([1,3] hydrogen shift)

**CNC(=S)NCCO**
* C/N=C(/S)NCCO, activation energy 38.7 ± 0.6 kcal/mol  ([1,3] hydrogen shift)
* CNC1(S)NCCO1, activation energy 42.9 ± 0.6 kcal/mol
* C[NH2+]/C([S-])=N/CCO, activation energy 46.2 ± 0.6 kcal/mol  ([1,3] hydrogen shift)
* C/N=C(\[S-])[NH2+]CCO, activation energy 46.7 ± 0.6 kcal/mol  ([1,3] hydrogen shift)
* C=CNC(=S)NC.O, activation energy 72.7 ± 0.6 kcal/mol  (loss of water)
* C=CO.CNC(N)=S, activation energy 81.0 ± 0.6 kcal/mol
* C=O.CNC(=S)NC, activation energy 103.0 ± 0.6 kcal/mol  (loss of formaldehyde)

**NC(=S)NB(O)O**
* [NH2+]=C(S)N=[B-](O)O, activation energy 40.9 ± 0.5 kcal/mol  ([1,3] hydrogen shift)
* N=C(S)NB(O)O, activation energy 41.2 ± 0.5 kcal/mol  ([1,3] hydrogen shift)
* [NH3+]C(=S)N=[B-](O)O, activation energy 52.8 ± 0.5 kcal/mol  ([1,3] hydrogen shift)
* N=C([S-])[NH2+]B(O)O, activation energy 56.8 ± 0.5 kcal/mol  ([1,3] hydrogen shift)
* N=C1[NH2+][B-](O)(O)S1, activation energy 63.5 ± 0.5 kcal/mol